Calculated reactions, lowest barriers found (gas phase, electronic energies; reactants and products apart; machine-learned potential)

Reactant: C/C(O)=N/F.C=C1NCNO1
Product: CC(O)(CC1=NCNO1)NF
Barrier: 19.5 ± 0.8 kcal/mol
Reaction energy: -22.4 ± 0.8 kcal/mol

Reactant: C/C(O)=N/F.C=C1NCNO1
Product: C=C(O)N(F)C1(C)NCNO1
Barrier: 35.0 ± 0.8 kcal/mol
Reaction energy: -3.3 ± 0.8 kcal/mol

---

Reactant: C[C@@]1(N)C[C@]1(C)N
Product: CC(=N)C[C-](C)[NH3+]
Barrier: 49.9 ± 0.5 kcal/mol
Reaction energy: 41.9 ± 0.5 kcal/mol

Reactant: C[C@@]1(N)C[C@]1(C)N
Product: CC(=N)C(C)(C)N
Barrier: 56.4 ± 0.5 kcal/mol
Reaction energy: -14.9 ± 0.5 kcal/mol

Reactant: C[C@@]1(N)C[C@]1(C)N
Product: C=C(N)C(C)(C)N
Barrier: 66.2 ± 0.5 kcal/mol
Reaction energy: -12.0 ± 0.5 kcal/mol

Reactant: C[C@@]1(N)C[C@]1(C)N
Product: C[C@@]1(N)[CH-][C@]1(C)[NH3+]
Barrier: 68.3 ± 0.5 kcal/mol
Reaction energy: 61.3 ± 0.5 kcal/mol

---

Reactant: CC(=N)C(C)(N)N(C)C
Product: CC(=N)C(C)=N.CNC
Barrier: 54.2 ± 0.6 kcal/mol
Reaction energy: 11.6 ± 0.6 kcal/mol

Reactant: CC(=N)C(C)(N)N(C)C
Product: C=C(N)C(C)(N)N(C)C
Barrier: 70.4 ± 0.6 kcal/mol
Reaction energy: 3.4 ± 0.6 kcal/mol

Reactant: CC(=N)C(C)(N)N(C)C
Product: C=C(N)C(C)=N.CNC
Barrier: 70.6 ± 0.6 kcal/mol
Reaction energy: 13.4 ± 0.6 kcal/mol

Reactant: CC(=N)C(C)(N)N(C)C
Product: CC(=N)N(C)C.CC=N
Barrier: 75.3 ± 0.7 kcal/mol
Reaction energy: 9.8 ± 0.6 kcal/mol

---

Reactant: C[C@H]1OCC[C@@](Br)(C#N)O1
Product: Br.CC1OCC=C(C#N)O1
Barrier: 40.0 ± 0.7 kcal/mol
Reaction energy: 15.3 ± 0.7 kcal/mol

Reactant: C[C@H]1OCC[C@@](Br)(C#N)O1
Product: C[C@H]1OC[C@H](Br)[C@H](C#N)O1
Barrier: 75.8 ± 0.7 kcal/mol
Reaction energy: -0.5 ± 0.7 kcal/mol

Reactant: C[C@H]1OCC[C@@](Br)(C#N)O1
Product: C=COC(Br)(C#N)CCO
Barrier: 76.1 ± 0.7 kcal/mol
Reaction energy: 24.4 ± 0.7 kcal/mol

Reactant: C[C@H]1OCC[C@@](Br)(C#N)O1
Product: C=C[C@@](Br)(C#N)O[C@@H](C)O
Barrier: 78.5 ± 0.7 kcal/mol
Reaction energy: 13.9 ± 0.7 kcal/mol

Reactant: C[C@H]1OCC[C@@](Br)(C#N)O1
Product: C[C@H]1OC[C@H]2C(=N)[C@@]2(Br)O1
Barrier: 94.6 ± 2.1 kcal/mol
Reaction energy: 40.2 ± 0.7 kcal/mol